Computed reactant, transition state and product (gas phase, electronic energies; from a machine-learned potential, ±0.4 kcal/mol)

C/C=C1\OCCCCC1O → C=CCCC(O)C(=O)CC

24
reactant, positions in Å
C -0.4 0.1 -3.4
C 0.5 0.4 -2.2
C 0.2 0.2 -0.9
O -1.0 -0.2 -0.6
C -1.6 0.1 0.6
C -1.1 -0.8 1.7
C 0.2 -0.5 2.3
C 1.3 -0.5 1.2
C 1.2 0.5 0.2
O 0.9 1.8 0.8
H -0.0 -0.7 -4.0
H -0.4 1.0 -4.0
H -1.4 -0.1 -3.0
H 1.6 0.7 -2.4
H -2.7 -0.0 0.5
H -1.4 1.1 0.9
H -1.9 -0.8 2.6
H -1.2 -1.9 1.4
H 0.2 0.5 2.8
H 0.5 -1.2 3.1
H 1.4 -1.5 0.7
H 2.3 -0.4 1.7
H 2.2 0.6 -0.4
H 0.9 2.5 0.1

24
transition state, 48.4 kcal/mol above the reactant
C -0.8 -0.9 -2.5
C 0.3 -0.5 -1.6
C 0.3 0.8 -0.9
O -0.8 1.4 -0.8
C -1.8 0.3 0.8
C -0.9 -0.7 1.0
C 0.3 -0.4 1.9
C 1.6 -0.0 1.1
C 1.4 1.1 0.1
O 1.1 2.3 0.7
H -0.9 -2.0 -2.5
H -0.7 -0.5 -3.5
H -1.8 -0.5 -2.1
H 1.3 -1.0 -1.6
H -2.7 0.1 0.3
H -1.7 1.3 1.2
H -1.3 -1.7 1.1
H -0.4 -0.9 -0.1
H 0.1 0.5 2.5
H 0.5 -1.2 2.5
H 2.0 -0.9 0.6
H 2.4 0.3 1.8
H 2.4 1.2 -0.5
H 0.3 2.6 0.3

24
product, -4.2 kcal/mol relative to the reactant
C -0.9 -0.5 -2.6
C 0.3 -0.5 -1.7
C 0.4 0.8 -0.9
O -0.3 1.8 -1.0
C -2.1 -0.3 1.0
C -1.0 -0.8 1.4
C 0.1 -0.1 2.1
C 1.5 -0.2 1.3
C 1.6 0.9 0.2
O 1.6 2.2 0.7
H -1.0 -1.4 -3.2
H -0.9 0.4 -3.3
H -1.8 -0.4 -2.0
H 1.2 -0.6 -2.3
H -2.9 -0.9 0.6
H -2.3 0.8 1.1
H -0.9 -1.9 1.3
H 0.3 -1.3 -1.0
H -0.1 1.0 2.2
H 0.3 -0.5 3.1
H 1.6 -1.2 0.9
H 2.3 0.0 1.9
H 2.5 0.7 -0.4
H 0.9 2.6 0.3

Changing bonds at start, saddle and product (Å; atoms numbered as listed): O4-C5 1.43, 2.18, 3.42; C6-H18 1.09, 1.25, 2.78; C2-H18 4.56, 1.62, 1.09